Calculated relative energies of isomers, kcal/mol (gas phase, electronic energies; best shapes found; ±0.5 kcal/mol)

C=C1CC([O-])CO1 < C=C([O-])CC1CO1 < C=C(O)/C=C/C[O-] < C=C1C[CH-]OCO1 < C=C(O)CC1[CH-]O1
0, 6, 12, 41, 45

---

C[C@H](N)C1=NO[C@@H]2OC[C@H]12 < C=C(C=O)[C@@H](N=O)[C@H](C)N < CC(N)/C(=N\O)C1=COC1 < CC(N)/C(=[NH+]/[O-])C1=COC1 < C[C@@H]1[NH2+]C/C(=C\[O-])[C@H]1N=O < C[C@H](N)[C@H](N=O)C1=COC1
0, 16, 21, 24, 35, 39

---

CC1=C(S)C(=S)C1 < CC1CC(=S)C1=S < C=C(C)C(S)=C=S < C=C1CC(S)=C1S < C[C@]12C[C@@]1(S)C2=S < CC1=C(S)C(S)=C1 < CC12CC(S)=C1S2
0, 4, 5, 10, 19, 42, 57

---

C=C([O-])CC=O < C=C(O)/C=C/[O-] < C=C([CH2-])OC=O < C=C(O)C[C-]=O < [CH-]=C(O)CC=O
0, 2, 21, 30, 42